Isomers by computed energy, kJ/mol (gas phase, electronic energies; best shapes found; from a machine-learned potential, ±2 kJ/mol)

| isomer | energy |
|---|---|
| CON(C)C(O)SC | 0 |
| COC(SC)N(C)O | 14 |
| COC(C)SN(C)O | 40 |